Calculated barriers (gas phase, no zero-point energy; relative to the pair in contact; from a machine-learned potential)

reactant: CC(C)(C)C#[N:1].O=[N+:2]=[O:3]
product: CC(C)(C)C#[N+:1][O-:3].[O+]#[N:2]
bonds: broken N2-O3; formed N1-O3
barrier: 1.61 ± 0.03 eV

reactant: C[C:3](C)([C:1]#[N:2])[CH3:4].O=[N+:6]=[O:5]
product: C[C:3]1(C)[C:1]([CH3:4])=[N:2][N+:6](=O)[O:5]1
bonds: broken C3-C4; formed C1-C4, N2-N6, C3-O5
barrier: 1.82 ± 0.03 eV

reactant: CC(C)([C:1]#[N:2])[CH3:3].O=[N+:5]=[O:4]
product: CC1(C)/[C:1](=[N:2]/[N+:5](=O)[OH:4])[CH2:3]1
bonds: broken C3-H6; formed C1-C3, N2-N5, H6-O4
barrier: 2.13 ± 0.03 eV

reactant: C[C:1](C#N)([CH3:2])[CH3:3].O=[N+:4]=O
product: C[C+:1](C#N)[CH2:2][CH3:3].O=[NH+:4][O-]
bonds: broken C1-C3, C2-H5; formed C2-C3, H5-N4
barrier: 2.21 ± 0.03 eV

reactant: C[C:1](C)(C#N)[CH3:2].O=[N+]=[O:3]
product: C[C+:1](C)C#N.O=N[O:3][CH3:2]
bonds: broken C1-C2; formed C2-O3
barrier: 3.36 ± 0.03 eV

reactant: O=CC#[N:1].O=[N+:3]=[O:2]
product: O=CC#[N+:1][O-:2].[O+]#[N:3]
bonds: broken O2-N3; formed N1-O2
barrier: 2.14 ± 0.02 eV

reactant: N#C[CH:1]=O.[N+](=[O:2])=[O:3]
product: N#C[C:1](=O)[O:2]N=[OH+:3]
bonds: broken C1-H4; formed C1-O2, H4-O3
barrier: 2.61 ± 0.03 eV

reactant: N#Cc1ccc(C(F)(F)F)[cH:1]c1.O[O-:2]
product: N#Cc1ccc(C(F)(F)F)[c-:1]c1.O[OH:2]
bonds: broken C1-H3; formed H3-O2
barrier: 0.13 ± 0.04 eV

reactant: N#[C:1]c1ccc(C(F)(F)F)cc1.O[O-:2]
product: [N-]=[C:1](c1ccc(C(F)(F)F)cc1)[O:2]O
bonds: formed C1-O2
barrier: 0.20 ± 0.04 eV

reactant: C(Cc1ccccc1)#[N:1].C[C:2]#[O+]
product: C[C:2](=O)[N+:1]#CCc1ccccc1
bonds: formed N1-C2
barrier: 0.03 ± 0.04 eV

reactant: C(#[N:1])[CH2:2]c1ccccc1.C[C:3]#[O+:4]
product: C[C:3]([N:1]=C=[CH:2]c1ccccc1)=[OH+:4]
bonds: broken C2-H5; formed N1-C3, H5-O4
barrier: 1.61 ± 0.04 eV

reactant: C[S-:3].C[S:2](=O)[C:1]#N
product: C[S:2][O-].C[S:3][C:1]#N
bonds: broken C1-S2; formed C1-S3
barrier: 0.06 ± 0.02 eV

reactant: C[S-:3].C[S:2](=O)[C:1]#N
product: C[S:2](=O)[S:3]C.N#[C-:1]
bonds: broken C1-S2; formed S2-S3
barrier: 0.55 ± 0.02 eV

reactant: N#[C:1][CH2:2]N.[Cl-:3]
product: N#[C-:1].N[CH2:2][Cl:3]
bonds: broken C1-C2; formed C2-Cl3
barrier: 1.89 ± 0.02 eV

reactant: N#C[CH2:1][NH2:2].[Cl-:3]
product: N#C[CH-:1][Cl:3].[NH3:2]
bonds: broken C1-N2, C1-H4; formed C1-Cl3, N2-H4
barrier: 4.04 ± 0.09 eV